Loss of ammonia: 6 computed examples (gas phase, no zero-point energy; products apart; closed-shell steps only; from a machine-learned potential, ±0.7 kcal/mol)

(barrier, reaction energy; kcal/mol)
- CCC(Cl)(N(N)O)P(C)F → CCC(Cl)(N=O)P(C)F.N: 41, +3
- C=C(CC)C(C)(N)NO → C=C(CC)/C(C)=N\O.N: 55, +3
- N/N=C/C=C/OC(F)(F)F → N.N#C/C=C/OC(F)(F)F: 59, -16
- C=C=CC(C)(N)NCOCC → C=C=C/C(C)=N/COCC.N: 60, +8
- CC(N)OCCN → C=COC(C)N.N: 73, +11
- CC(C)C(C)(N)CCCl → C=C(CCCl)C(C)C.N: 74, +15